Easiest reactions found, calculated (gas phase, no zero-point energy; closed-shell steps only; from a machine-learned potential)

product, reaction energy, barrier (kJ/mol)

Cc1cccc(=S)o1
CC1=CC=C=C(S)O1	237 ± 2	275 ± 2  ([1,3] hydrogen shift)
C[C@@]12C=C[C@H]3S[C@]31O2	255 ± 2	303 ± 9
C=C1C=CCC(=S)O1	63 ± 2	316 ± 2  ([1,5] hydrogen shift)
C=C1C=CC=C(S)O1	78 ± 2	392 ± 9  (hydrogen shift)